Computed reactions, easiest found (electronic energies, gas phase; reactants and products apart; closed-shell steps only)

reaction, reaction energy, barrier (kcal/mol)
C=C(Cl)NO.NC1=C(F)CC1>>C=C(Cl)NO[C@@]1(N)CC[C@@H]1F,-23.9 ± 0.8,37.5 ± 0.9
C=C(Cl)NO.NC1=C(F)CC1>>C[C@@](Cl)(NO)[C@@]1(F)CCC1=N,-34.8 ± 0.8,40.6 ± 0.8
C=C(Cl)NO.NC1=C(F)CC1>>C=C(Cl)NO[C@@]1(F)CC[C@@H]1N,-27.7 ± 0.8,60.1 ± 0.8
C=C=CN(O)C1=CCC1>>C#CCC1CC/C1=N\O,-21.0 ± 0.6,29.2 ± 0.6
C=C=CN(O)C1=CCC1>>C=C=CN(O)C(=C)C=C,-7.0 ± 0.6,36.3 ± 0.6
C=C=CN(O)C1=CCC1>>C=C=C=NC1=CCC1.O,-19.9 ± 0.6,47.5 ± 2.1
C=C=CN(O)C1=CCC1>>C=C[C@@H]1N(O)[C@]12C=CC2,-4.2 ± 0.6,62.8 ± 0.7
NS(=O)(=O)Cc1cccs1>>N=S(=O)(O)Cc1cccs1,24.9 ± 0.7,48.2 ± 0.7
NS(=O)(=O)Cc1cccs1>>C=C1CC=CS1.N=S(=O)=O,57.5 ± 0.7,61.7 ± 0.7
NS(=O)(=O)Cc1cccs1>>NS(=O)(O)=Cc1cccs1,45.7 ± 0.7,66.1 ± 0.7
NS(=O)(=O)Cc1cccs1>>N=S1(=O)CC2SC=CC2O1,36.9 ± 0.7,83.3 ± 0.7
NS(=O)(=O)Cc1cccs1>>Cc1cccs1.N=S(=O)=O,36.8 ± 0.7,89.8 ± 0.8
NS(=O)(=O)Cc1cccs1>>NS(=O)(=O)/C=C1/C=CCS1,16.1 ± 0.7,102.8 ± 0.7
CCCCNCS>>CCCC[NH2+]C[S-],20.1 ± 0.5,31.0 ± 0.5
CCCCNCS>>C=NCCCC.S,17.0 ± 0.5,40.3 ± 0.5
CCCCNCS>>C=CCC.NCS,18.4 ± 0.5,77.2 ± 0.5
CCCCNCS>>C=NCS.CCC,21.3 ± 0.5,108.1 ± 0.5
CC1=CN=C(C)N1.O=C1C(F)=C1Cl>>C=C1N=CC(C)=N1.OC1=C(F)C1Cl,29.1 ± 0.9,40.4 ± 0.9
CC1=CN=C(C)N1.O=C1C(F)=C1Cl>>Cc1cnc(C)n1C1(F)C(O)=C1Cl,-12.9 ± 0.9,42.9 ± 0.9
CC1=CN=C(C)N1.O=C1C(F)=C1Cl>>Cc1cnc(C)n1[C@@]1(Cl)C(=O)[C@@H]1F,-15.2 ± 0.9,51.2 ± 0.9
C1=CC=CC=1.CC1COP1C>>C[C@@H]1[C@@H](C2=CC=CC2)OP1C,-98.2 ± 2.2,22.6 ± 2.3
C=CC[C@@]1(C)C[C@H](F)CNS1>>C=CCC1(C)CC(F)C[NH+]1[S-],14.6 ± 0.8,62.9 ± 2.1
CC(C)(CS)CNS>>C=S.CC(C)CNS,28.4 ± 0.6,78.8 ± 0.6
CC(C)(CS)CNS>>CCC(C)(S)CNS,0.1 ± 0.6,85.2 ± 0.6
CC(C)(CS)CNS>>CC(C)(C=S)CNS.[H][H],34.7 ± 0.6,85.6 ± 0.6
CC(C)(CS)CNS>>C=NS.CC(C)CS,20.5 ± 0.6,101.5 ± 0.6
CCC1=N[C@@H]1[C@@H](Cl)CO>>CC[C@@]12N[C@@H]1[C@@H](Cl)CO2,-13.6 ± 0.6,47.9 ± 0.7
CCC1=N[C@@H]1[C@@H](Cl)CO>>CCC#[N+][CH-]C(Cl)CO,15.6 ± 0.6,55.6 ± 0.6
CCC1=N[C@@H]1[C@@H](Cl)CO>>CCC1=NCC(Cl)CO1,-35.0 ± 0.6,69.4 ± 0.7
CCC1=N[C@@H]1[C@@H](Cl)CO>>C=C(Cl)C1N=C1CC.O,13.5 ± 0.6,75.1 ± 0.6
CC1=C(N(C)C)N(C)N1>>C/N=C(/C(C)=N)N(C)C,-37.0 ± 0.6,23.5 ± 0.6
CC1=C(N(C)C)N(C)N1>>C=C=C(N(C)C)N(C)N,9.3 ± 0.6,81.8 ± 0.6
C/C=C1\CN=COC1>>C=C1CN(C=O)C1C,5.6 ± 0.6,55.4 ± 0.6
C/C=C1\CN=COC1>>C=C=CC.C=NC=O,43.4 ± 0.6,63.9 ± 0.6
C/C=C1\CN=COC1>>[C-]#[N+]C/C(=C\C)CO,19.3 ± 0.6,72.1 ± 0.6
C/C=C1\CN=COC1>>C=CC(=C)CNC=O,-4.8 ± 0.6,72.3 ± 0.6
C/C=C1\CN=COC1>>C=NC/C(C=O)=C\C,8.5 ± 0.6,84.6 ± 0.6
O=C1C=CC([O-])(O)C(c2ccncc2)=C1>>O=C1C=CC([O-])=CC1(O)c1ccncc1,3.6 ± 1.1,16.4 ± 1.1
O=C1C=CC([O-])(O)C(c2ccncc2)=C1>>O=C1C=CC(=O)C(C2(O)C=C[N-]C=C2)=C1,26.6 ± 2.3,32.7 ± 1.1
O=C1C=CC([O-])(O)C(c2ccncc2)=C1>>O=C1C=CC([O-])=C/C1=C1\C=CN=CC1O,11.9 ± 2.3,36.0 ± 1.1
O=C1C=CC([O-])(O)C(c2ccncc2)=C1>>O=C1C=CC(=O)C(C2=CC(O)[N-]C=C2)=C1,26.6 ± 2.3,42.6 ± 2.3